Calculated reactions, lowest barriers found (gas phase, electronic energies; products apart; closed-shell steps only; machine-learned potential, ±0.6 kcal/mol)

Start: COS(=O)(=O)OCC#N
  COS(=O)(=O)OC1=NC1   activation energy 65.8 kcal/mol, reaction energy +37.6 kcal/mol
  C=C=NOS(=O)(=O)OC   activation energy 69.7 kcal/mol, reaction energy +56.0 kcal/mol  ([3,3] sigmatropic shift)
  COS(=O)O.N#CC=O   activation energy 77.2 kcal/mol, reaction energy +20.4 kcal/mol
  N#CCOS1(=O)(O)CO1   activation energy 87.3 kcal/mol, reaction energy +57.9 kcal/mol